Loss of ethanol, calculated (electronic energies, gas phase; products apart; closed-shell steps only; ±0.6 kcal/mol)

(barrier, reaction energy; kcal/mol)
- BPC(N)(CCl)OCC → B/P=C(\N)CCl.CCO: 39.2, +8.9
- CCONC(C)SCC → CCO.CCSC(C)=N: 61.2, -27.0
- CCOC(C)(C)CN → C=C(C)CN.CCO: 68.9, +18.6
- CCOC(=O)C(C)(Cl)CO → CC1(Cl)COC1=O.CCO: 61.2, +28.1
- CCO[C@]1(S)CC[C@@H]1O → CCO.OC1CCC1=S: 39.9, +16.5
- C=C(C)C(C)(N)OCC → C=C(C)C(C)=N.CCO: 49.0, +11.1
- C=C(OC)C(C)OCC → C=CC(=C)OC.CCO: 70.4, +16.4
- CCO[C@]1(S)CC[C@@H]1O → CCO.O=CCC[C]S: 60.4, +53.7
- CCOC(C)C(C)=C(C)C → C=C(C)/C(C)=C\C.CCO: 70.4, +16.4
- BPC(N)(CCl)OCC → BPC(=N)CCl.CCO: 59.2, +15.2